Loss of isocyanic acid: 6 computed examples (electronic energies, gas phase; products apart; closed-shell steps only; machine-learned potential, ±0.6 kcal/mol)

(barrier, reaction energy; kcal/mol)
C/C=C(\C=O)OC(N)=O>>CCC(=O)C=O.N=C=O  53.8  11.7
CC(CC(N)=O)CN(C)C>>CC(C)CN(C)C.N=C=O  87.9  19.0
CCC(CBr)OC(N)=O>>CCC(O)CBr.N=C=O  55.8  23.0
N=C(O)C1C=CC1>>C1=CCC1.N=C=O  51.9  6.4
CCCCC1OC=NO1>>CCCCC=O.N=C=O  42.7  -33.6
C/C=C(\C=O)OC(N)=O>>C/C=C(/O)C=O.N=C=O  55.5  14.4